Computed activation energies (gas phase, no zero-point energy; closed-shell steps only)

product, barrier (kcal/mol)

# Cn1[c-][n+](C)cc1C#N
C#CC#N.CN=C=NC	71 ± 1
[C-]#[N+]C(C)/C(C#N)=N/C	81 ± 1
CN1[C][NH+](C)[C-]=C1C#N	91 ± 1
C[n+]1[c-]n2c(c1)[C]NC2	92 ± 1

---

# CCC1=C2CNC1(C)OCO2
C=O.CCC1=C(C)NCC1=O	5 ± 1
CC[C@H]1[C@]23CN2[C@@]1(C)OCO3	50 ± 2

---

# C=C1C=NC/C(=N/C)C1
C=N[C@]12CN=C[C@@]1(C)C2	42 ± 1
C/N=C1/C=NC=C(C)C1	61 ± 1
C=C1C=[NH+][CH-]/C(=N/C)C1	62 ± 1
C=NC12CC(=C)CN1C2	76 ± 1

---

# CC/C=C(/C)F
C=C=CCC.F	72 ± 1
C=C(F)/C=C\C.[H][H]	92 ± 1
CC1=CC1C.F	97 ± 1
CC1=CCC1.F	101 ± 1

---

# C=C[C@H](C#N)[C@H]1P[C@H]1C
C=CC(C#N)/C=C(\C)P	58 ± 2
C=C[C@H](P)[C@@H](C#N)C=C	62 ± 1
C=CC(C#N)C(=P)CC	66 ± 1
C#C.C[C@@H]1P[C@@H]1C=C=N	83 ± 1

---

# CC1C=CCC(C)(C)C1
C=C(C)C.C=C/C=C\C	75 ± 1
C=CCC(C)(C)CC=C	85 ± 2
CC1(C)CC[C@H]2C[C@H]2C1	90 ± 1
C=CCC(C)C=C(C)C	92 ± 1
C.C[C@@]12CC=C[C@@H](C1)C2	109 ± 2